Computed reactions, easiest found (gas phase, electronic energies; reactants and products apart)

reaction, reaction energy, barrier (kJ/mol)
BrC1CC=CC1.CC#CC(=O)Br>>C/C(=C\C(=O)Br)[C@H]1C=C[C@H](Br)C1,-182 ± 4,117 ± 4
BrC1CC=CC1.CC#CC(=O)Br>>C=C=C(C(=O)Br)[C@H]1CC[C@H](Br)C1,-122 ± 4,130 ± 4
BrC1CC=CC1.CC#CC(=O)Br>>CC1=C=C(Br)O[C@H]2C[C@H](Br)C[C@@H]12,+13 ± 4,141 ± 4
BrC1CC=CC1.CC#CC(=O)Br>>CC1=C=C(Br)O[C@H]2C[C@@H](Br)C[C@@H]12,+20 ± 4,146 ± 4
BrC1CC=CC1.CC#CC(=O)Br>>CC#C[C@H](Br)O[C@H]1C=C[C@H](Br)C1,-1 ± 4,177 ± 4
BrC1CC=CC1.CC#CC(=O)Br>>C[C@H](C(Br)=C=O)[C@H]1C=CC[C@@H]1Br,-99 ± 4,221 ± 9
BrC1CC=CC1.CC#CC(=O)Br>>CC(C(Br)=C=O)C1(Br)CC=CC1,-96 ± 4,263 ± 4
C=CC1NC(C)=C(C)O1>>C=C/C=[NH+]/C(C)=C(/C)[O-],+8 ± 3,96 ± 3
C=CC1NC(C)=C(C)O1>>CC1=N[C@H]2CC[C@]1(C)O2,-89 ± 3,245 ± 3
C=CC1NC(C)=C(C)O1>>C=C1N[C@H]2O[C@]1(C)[C@H]2C,+40 ± 3,256 ± 3
C=CC1NC(C)=C(C)O1>>CC1=C(C)N2[C@H](C)[C@H]2O1,+34 ± 3,267 ± 9
C=CC1NC(C)=C(C)O1>>C=C/C=N/C(C)C(C)=O,-16 ± 3,301 ± 3
C=CC1NC(C)=C(C)O1>>C=C.Cc1ncoc1C,-11 ± 3,323 ± 3
C=CC1NC(C)=C(C)O1>>C=C=C(C)NC(O)C=C,+99 ± 3,354 ± 3
N=CC#CN=S.O=c1ccn(O)o1>>N=CC1=C=NS[C@H]2C(=O)ON(O)[C@@H]12,-187 ± 9,39 ± 9
N=CC#CN=S.O=c1ccn(O)o1>>N=CC1=C=NS[C@H]2[C@@H]1C(=O)ON2O,-159 ± 9,50 ± 9
N=CC#CN=S.O=c1ccn(O)o1>>[NH-]/C=C1/C2=N[S+]2OC12C=CN(O)O2,-34 ± 9,90 ± 9
N=CC#CN=S.O=c1ccn(O)o1>>N=CC1=C=NSOC12C=CN(O)O2,-25 ± 9,101 ± 9
CC(C)=C(O)SC(O)CS>>CC(C)C(O)=S.O=CCS,+13 ± 3,120 ± 3
CC(C)=C(O)SC(O)CS>>CC(C)=C(O)S.O=CCS,+72 ± 3,203 ± 3
CC(C)=C(O)SC(O)CS>>CC(C)=C=O.OC(S)CS,+85 ± 3,203 ± 3
CC(C)=C(O)SC(O)CS>>CC(C)(C(O)=S)C(O)CS,-50 ± 3,211 ± 3
CC(C)=C(O)SC(O)CS>>CC(C)=C(O)SCC(O)S,+9 ± 3,253 ± 3
CC(=N)C(=S)S.O=C1C=NC1=S>>CC(=N)C(=S)SC1(O)C=NC1=S,-59 ± 4,38 ± 4
CC(=N)C(=S)S.O=C1C=NC1=S>>CC(=N)C1(S)OC2=CN=C2SS1,+92 ± 4,149 ± 4
CC(=N)C(=S)S.O=C1C=NC1=S>>CC(=N)C(=S)SOC1C=NC1=S,+12 ± 4,181 ± 4
C#C/C(=C\F)N(C)OC>>C#C/C(CF)=N/C.C=O,-88 ± 3,150 ± 3
C#C/C(=C\F)N(C)OC>>CO/C=C1/C(=C\F)N1C,-55 ± 3,269 ± 9
C#C/C(=C\F)N(C)OC>>C=C1CON(C)/C1=C/F,-136 ± 3,286 ± 9
CCC1(C)[SH+][B-]1(C)CO>>CBCO.CCC(C)=S,+129 ± 3,167 ± 3
CCC1(C)[SH+][B-]1(C)CO>>C=C(CC)B(C)CO.S,+100 ± 3,203 ± 3
CCC1(C)[SH+][B-]1(C)CO>>C=O.CCC1(C)[SH+][BH-]1C,+100 ± 3,359 ± 3
CCC1(C)[SH+][B-]1(C)CO>>CCB(O)C(C)(S)CC,-176 ± 3,402 ± 3
C=N[C@H]1C[C@]2(O)N/C(=C\C)[C@H]12>>C=N[C@H]1CC(=O)[C@@H]1C(=N)CC,-90 ± 3,201 ± 3